Calculated reactions, lowest barriers found (electronic energies, gas phase; products apart; closed-shell steps only; from a machine-learned potential)

C=CCPC1CCC1
  CC1CP1C1CCC1   Ea = 229 ± 2 kJ/mol, ΔE -19 ± 2 kJ/mol
  C1CC(P2CCC2)C1   Ea = 237 ± 9 kJ/mol, ΔE -22 ± 2 kJ/mol
  C=CCCCCC=P   Ea = 267 ± 3 kJ/mol, ΔE -6 ± 2 kJ/mol
  C1CPC2(C1)CCC2   Ea = 376 ± 2 kJ/mol, ΔE -82 ± 2 kJ/mol

CCPCO
  C=O.CCP   Ea = 224 ± 1 kJ/mol, ΔE 81 ± 1 kJ/mol  (loss of formaldehyde)
  C=PCC.O   Ea = 237 ± 1 kJ/mol, ΔE 39 ± 1 kJ/mol  (loss of water)
  C=[PH](O)CC   Ea = 291 ± 2 kJ/mol, ΔE -7 ± 1 kJ/mol  ([1,2] shift of a group)
  CC.O=CP   Ea = 360 ± 2 kJ/mol, ΔE 65 ± 1 kJ/mol  (loss of ethane)
  CCP1CO1.[H][H]   Ea = 366 ± 1 kJ/mol, ΔE 109 ± 1 kJ/mol  (loss of hydrogen)
  C.C=PCO   Ea = 380 ± 8 kJ/mol, ΔE 89 ± 1 kJ/mol  (loss of methane)

PCCc1ccccc1
  C=C1C=CC=CC1.C=P   Ea = 268 ± 3 kJ/mol, ΔE 235 ± 3 kJ/mol
  C1=CCC2PCCC2=C1   Ea = 392 ± 3 kJ/mol, ΔE 54 ± 3 kJ/mol

OCPc1ccc(Cl)cc1
  C=Pc1ccc(Cl)cc1.O   Ea = 227 ± 3 kJ/mol, ΔE 39 ± 3 kJ/mol  (loss of water)
  C=O.P=C1C=CC(Cl)=CC1   Ea = 232 ± 3 kJ/mol, ΔE 202 ± 3 kJ/mol  (loss of formaldehyde)
  ClC1=CC=C2PCOC2C1   Ea = 345 ± 3 kJ/mol, ΔE 84 ± 3 kJ/mol
  ClC1=CCC2(C=C1)OCP2   Ea = 347 ± 3 kJ/mol, ΔE 165 ± 3 kJ/mol

PCc1ccncc1
  C1=CC2(CC=N1)CP2   Ea = 262 ± 9 kJ/mol, ΔE 118 ± 2 kJ/mol
  PC=C1C=CNC=C1   Ea = 441 ± 2 kJ/mol, ΔE 73 ± 2 kJ/mol  ([1,5] hydrogen shift)

CS(=O)CPF
  C=PF.CSO   Ea = 101 ± 2 kJ/mol, ΔE 60 ± 2 kJ/mol
  C[S+](O)[CH-]PF   Ea = 177 ± 2 kJ/mol, ΔE 73 ± 2 kJ/mol  ([1,3] hydrogen shift)
  [CH2-][S+](C)OPF   Ea = 192 ± 2 kJ/mol, ΔE 21 ± 2 kJ/mol  ([1,3] shift of a group)
  [CH2-][S+](O)CPF   Ea = 212 ± 2 kJ/mol, ΔE 117 ± 2 kJ/mol  ([1,3] hydrogen shift)
  CS(=O)C=P.F   Ea = 272 ± 2 kJ/mol, ΔE 145 ± 2 kJ/mol  (loss of hydrogen fluoride)

NPCCF
  C=C.NPF   Ea = 238 ± 2 kJ/mol, ΔE -15 ± 2 kJ/mol  (loss of ethylene)
  FCC=P.N   Ea = 240 ± 2 kJ/mol, ΔE 121 ± 1 kJ/mol  (loss of ammonia)
  C=CPN.F   Ea = 254 ± 2 kJ/mol, ΔE 54 ± 2 kJ/mol  (loss of hydrogen fluoride)
  C=CF.NP   Ea = 266 ± 1 kJ/mol, ΔE 122 ± 1 kJ/mol
  C=PN.CF   Ea = 364 ± 2 kJ/mol, ΔE 88 ± 1 kJ/mol  (loss of fluoromethane)
  N=PCCF.[H][H]   Ea = 378 ± 2 kJ/mol, ΔE 148 ± 1 kJ/mol  (loss of hydrogen)

N#CCPCC(N)=O
  N#CCPCC(=N)O   Ea = 203 ± 2 kJ/mol, ΔE 54 ± 2 kJ/mol  ([1,3] hydrogen shift)
  N#CCP1CC1(N)O   Ea = 218 ± 2 kJ/mol, ΔE 121 ± 2 kJ/mol
  N#CCP/C=C(\N)O   Ea = 273 ± 2 kJ/mol, ΔE 76 ± 2 kJ/mol  ([1,3] hydrogen shift)
  N=C1CP1CC(N)=O   Ea = 348 ± 2 kJ/mol, ΔE 123 ± 2 kJ/mol
  CPCC#N.N=C=O   Ea = 365 ± 2 kJ/mol, ΔE 68 ± 2 kJ/mol  (loss of isocyanic acid)